Calculated reactions, lowest barriers found (electronic energies, gas phase; products apart; closed-shell steps only; from a machine-learned potential)

Reactant: CC(=N)C(C)(C)CO
Product: C=O.CC(C)=C(C)N
Barrier: 31.9 ± 0.6 kcal/mol
Reaction energy: 24.6 ± 0.6 kcal/mol

Reactant: CC(=N)C(C)(C)CO
Product: C=C(N)C(C)(C)CO
Barrier: 68.7 ± 0.6 kcal/mol
Reaction energy: 3.5 ± 0.6 kcal/mol

Reactant: CC(=N)C(C)(C)CO
Product: C=C(C)CO.CC=N
Barrier: 84.6 ± 2.1 kcal/mol
Reaction energy: 28.4 ± 0.6 kcal/mol

Reactant: CC(=N)C(C)(C)CO
Product: CC#N.CC(C)CO
Barrier: 101.3 ± 0.6 kcal/mol
Reaction energy: 7.0 ± 0.6 kcal/mol

* * *

Reactant: C[C@@H]1CO[C@](C)(OC#CS)C1
Product: CC1=CC(C)CO1.O=C=CS
Barrier: 24.5 ± 0.8 kcal/mol
Reaction energy: -9.0 ± 0.8 kcal/mol

Reactant: C[C@@H]1CO[C@](C)(OC#CS)C1
Product: C=C1CC(C)CO1.O=C=CS
Barrier: 25.9 ± 0.8 kcal/mol
Reaction energy: -7.3 ± 0.8 kcal/mol

Reactant: C[C@@H]1CO[C@](C)(OC#CS)C1
Product: C[C@@H]1CO[C@](C)(C(S)=C=O)C1
Barrier: 33.5 ± 0.8 kcal/mol
Reaction energy: -31.9 ± 0.8 kcal/mol

Reactant: C[C@@H]1CO[C@](C)(OC#CS)C1
Product: C=C1CC(C)CO1.OC#CS
Barrier: 36.7 ± 0.8 kcal/mol
Reaction energy: 23.8 ± 0.8 kcal/mol

Reactant: C[C@@H]1CO[C@](C)(OC#CS)C1
Product: C[C@@H]1CO[C@](C)([O+]=C=C[S-])C1
Barrier: 42.1 ± 0.8 kcal/mol
Reaction energy: 19.1 ± 0.8 kcal/mol

Reactant: C[C@@H]1CO[C@](C)(OC#CS)C1
Product: CC(=O)CC(C)CC(S)=C=O
Barrier: 57.3 ± 0.8 kcal/mol
Reaction energy: -35.2 ± 0.8 kcal/mol

Reactant: C[C@@H]1CO[C@](C)(OC#CS)C1
Product: C=C(C)CC(C)(O)OC#CS
Barrier: 84.6 ± 0.8 kcal/mol
Reaction energy: 9.3 ± 0.8 kcal/mol

* * *

Reactant: C=C(CF)[C@@H]1CC[Si@@H](F)O1
Product: C/C(=C\CC[Si](=O)F)CF
Barrier: 65.8 ± 0.7 kcal/mol
Reaction energy: 14.5 ± 0.7 kcal/mol

Reactant: C=C(CF)[C@@H]1CC[Si@@H](F)O1
Product: C=C(/C=C/C[SiH](O)F)CF
Barrier: 72.6 ± 0.7 kcal/mol
Reaction energy: 1.0 ± 0.7 kcal/mol

Reactant: C=C(CF)[C@@H]1CC[Si@@H](F)O1
Product: C[C@]1(CF)[C@@H]2C[Si@@H](F)O[C@@H]21
Barrier: 75.1 ± 2.1 kcal/mol
Reaction energy: 5.4 ± 0.7 kcal/mol

Reactant: C=C(CF)[C@@H]1CC[Si@@H](F)O1
Product: FC[C@@H]1C[C@@]12CC[Si@@H](F)O2
Barrier: 75.2 ± 0.7 kcal/mol
Reaction energy: 5.6 ± 0.7 kcal/mol

Reactant: C=C(CF)[C@@H]1CC[Si@@H](F)O1
Product: C=C(CF)CCC[Si](=O)F
Barrier: 78.3 ± 0.8 kcal/mol
Reaction energy: 17.0 ± 0.7 kcal/mol

* * *

Reactant: C/C=C(/C(=S)NC)C(C)C
Product: C/C=C(/C(S)=N\C)C(C)C
Barrier: 40.3 ± 0.7 kcal/mol
Reaction energy: 16.0 ± 0.7 kcal/mol

Reactant: C/C=C(/C(=S)NC)C(C)C
Product: CCC1(C(C)C)S/C1=N\C
Barrier: 56.5 ± 0.7 kcal/mol
Reaction energy: 12.5 ± 0.7 kcal/mol

Reactant: C/C=C(/C(=S)NC)C(C)C
Product: CC[C@@]1(C(=S)NC)C[C@@H]1C
Barrier: 85.3 ± 2.1 kcal/mol
Reaction energy: 5.5 ± 0.7 kcal/mol